Easiest reactions found, calculated (gas phase, no zero-point energy; reactants and products apart; closed-shell steps only; from a machine-learned potential)

# C=C[C@H](Br)[C@@](O)(OC)SC
1. C=CC(Br)C(=O)OC.CS; Ea = 158 ± 3 kJ/mol   ΔE = -17 ± 3 kJ/mol  (loss of methanethiol)
2. C=CC(Br)C(=O)SC.CO; Ea = 160 ± 3 kJ/mol   ΔE = 5 ± 3 kJ/mol  (loss of methanol)
3. COC(O)(/C=C/CBr)SC; Ea = 193 ± 9 kJ/mol   ΔE = -10 ± 3 kJ/mol  ([1,3] shift of a group)
4. C=CCBr.COC(=O)SC; Ea = 284 ± 3 kJ/mol   ΔE = -36 ± 3 kJ/mol
5. CO[C@]1(SC)OCC[C@@H]1Br; Ea = 323 ± 3 kJ/mol   ΔE = -47 ± 3 kJ/mol
# C#CCC#N.FC1(Cl)C=CC1
1. N#CC=C=C[C@H]1CC[C@]1(F)Cl; Ea = 120 ± 3 kJ/mol   ΔE = -148 ± 3 kJ/mol  (addition)
2. N#CC/C=C/[C@H]1C=C[C@]1(F)Cl; Ea = 149 ± 3 kJ/mol   ΔE = -173 ± 3 kJ/mol  (addition)
3. C=C(CC#N)[C@H]1C=C[C@]1(F)Cl; Ea = 150 ± 3 kJ/mol   ΔE = -177 ± 3 kJ/mol  (addition)
4. N#CC/C=C/[C@H]1C=C[C@@]1(F)Cl; Ea = 153 ± 3 kJ/mol   ΔE = -173 ± 3 kJ/mol  (addition)
5. C#CCC(=N)[C@H]1C=C[C@]1(F)Cl; Ea = 162 ± 3 kJ/mol   ΔE = -45 ± 3 kJ/mol  (addition)
# N=C[C@H]1OC[C@H]1C=O
1. C=O.N=C/C=C\C=O; Ea = 226 ± 9 kJ/mol   ΔE = 27 ± 2 kJ/mol  (retro-[2+2] cycloaddition)
# CN1C(=S)[C@H]2C[C@H]2[C@]1(N)N=N
1. CNC(=S)[C@H]1C[C@H]1C(=N)N=N; Ea = 231 ± 3 kJ/mol   ΔE = 52 ± 3 kJ/mol
# C1SC12CS2.CC1(C#N)CS1
1. CC([S-])(C#N)C[S+]1CC12CS2; Ea = 192 ± 3 kJ/mol   ΔE = 99 ± 3 kJ/mol
# C=CC(CO)(ON)C(=C)Cl
1. C=C(Cl)/C(=C/C)ON.C=O; Ea = 182 ± 3 kJ/mol   ΔE = 63 ± 3 kJ/mol  (loss of formaldehyde)
2. C=C/C(CO)=C(\C)Cl.N=O; Ea = 185 ± 3 kJ/mol   ΔE = 81 ± 3 kJ/mol
3. C=C(Cl)/C(=C\C)CO.N=O; Ea = 188 ± 3 kJ/mol   ΔE = 91 ± 3 kJ/mol
4. C=C(Cl)/C(=C\C)ON.C=O; Ea = 203 ± 3 kJ/mol   ΔE = 67 ± 3 kJ/mol  (loss of formaldehyde)
5. C#C.C/C(Cl)=C(/CO)ON; Ea = 287 ± 3 kJ/mol   ΔE = 147 ± 3 kJ/mol  (loss of acetylene)
6. C=C(Cl)C1(ON)CCOC1; Ea = 309 ± 3 kJ/mol   ΔE = -46 ± 3 kJ/mol
# C=CC/C(=C/C)OCC
1. C=C.C=CCC(=O)CC; Ea = 190 ± 2 kJ/mol   ΔE = 22 ± 2 kJ/mol  (loss of ethylene)
2. C=C[C@]1(OCC)C[C@@H]1C; Ea = 259 ± 2 kJ/mol   ΔE = 31 ± 2 kJ/mol
3. C=C[C@H]1[C@H](C)[C@H]1OCC; Ea = 296 ± 2 kJ/mol   ΔE = 36 ± 2 kJ/mol
4. C=CC=C=CC.CCO; Ea = 316 ± 2 kJ/mol   ΔE = 111 ± 2 kJ/mol  (loss of ethanol)
5. C=CCC(=O)C(C)CC; Ea = 321 ± 8 kJ/mol   ΔE = -85 ± 2 kJ/mol  ([1,3] shift of a group)
6. C=CC.CC#COCC; Ea = 339 ± 2 kJ/mol   ΔE = 182 ± 2 kJ/mol  (loss of propene)
# O=C1OCC[C@H](O)[C@]1(Cl)NCl
1. Cl.O=C1OCCC(O)/C1=N/Cl; Ea = 138 ± 3 kJ/mol   ΔE = 67 ± 3 kJ/mol  (loss of hydrogen chloride)
2. Cl.O=C1OCCC(O)/C1=N\Cl; Ea = 164 ± 3 kJ/mol   ΔE = 63 ± 3 kJ/mol  (loss of hydrogen chloride)
3. Cl.O=C1OCCC(O)=C1NCl; Ea = 168 ± 3 kJ/mol   ΔE = 19 ± 3 kJ/mol  (loss of hydrogen chloride)
4. O=CCCO/C(O)=C(\Cl)NCl; Ea = 249 ± 3 kJ/mol   ΔE = 143 ± 3 kJ/mol
5. Cl.N=C(Cl)C1CCOC(=O)O1; Ea = 270 ± 3 kJ/mol   ΔE = -56 ± 3 kJ/mol  (loss of hydrogen chloride)
6. O=C1O[C@@H](CCO)[C@]1(Cl)NCl; Ea = 279 ± 3 kJ/mol   ΔE = 85 ± 3 kJ/mol
7. O.O=C1OCC=CC1(Cl)NCl; Ea = 303 ± 3 kJ/mol   ΔE = 69 ± 3 kJ/mol  (loss of water)
8. C=C[C@H](O)[C@](Cl)(NCl)C(=O)O; Ea = 311 ± 3 kJ/mol   ΔE = 64 ± 3 kJ/mol
9. O=CC[C@H](O)[C@@](Cl)(C=O)NCl; Ea = 322 ± 3 kJ/mol   ΔE = 98 ± 3 kJ/mol